Isomers, calculated energies in kcal/mol (gas phase, electronic energies; best shapes found; ±0.7 kcal/mol)

N#C/C=C\C1CCC1 < N=C=C=CC1CCC1 < C1=C/C=C/CCCN=1
0.0, 39.9, 43.6

CC(N)(NC=N)C(=O)CF < C[C@]1(N)N[C@H](NF)CC1=O < CC(N)(N)C(=O)C/C=N/F < C/C(N)=C(/O)CC(=N)NF
0.0, 38.0, 41.0, 47.4